Computed reactions, easiest found (electronic energies, gas phase; ±0.7 kcal/mol)

Reactions of FC12OC=CC1=C=CNO2
1. N=CC#C/C=C\OC(=O)F; barrier 11 kcal/mol; ΔE -55 kcal/mol